Isomers by computed energy, kJ/mol (electronic energies, gas phase; best shapes found; machine-learned potential)

isomer,energy
C[C@@H]1CC(=S)[C@@]1(C)Br,0
C[C@@H]1C=C(S)[C@@]1(C)Br,17 ± 2
C=CC(C)(Br)C(=C)S,23 ± 2

---

isomer,energy
FC=C=C1CCCP1,0
C#CC1(F)CCCP1,6 ± 2
C=C=C(F)CCC=P,89 ± 2

---

isomer,energy
CCC(=O)O[O-],0
C/C=C(/[O-])OO,33 ± 1
C/C=C(/O)O[O-],138 ± 1
C/C=C(\[O-])[OH+][O-],203 ± 1

---

isomer,energy
CCC1=C(O)C(C)(C)C=C1,0
CCC1=CC=C(C)C1(C)O,2 ± 2
CCC1(O)C=CC(C)=C1C,7 ± 2
C=C1C=C[C@@H](CC)[C@]1(C)O,14 ± 2
CC[C@@]12C=C[C@@H](C)[C@]1(C)O2,54 ± 2

---

isomer,energy
CCC(Cl)(OC=O)C(N)N,0
CC[C@@]1(Cl)OCON[C@@H]1N,168 ± 3
C/C=C(\Cl)C(N)NOCO,238 ± 3
CCC1(Cl)OC[NH+]([O-])C1N,246 ± 3
CCC(Cl)(C=N)OCON,249 ± 3

---

isomer,energy
C=NCC[C@@H]1N[C@H]1N,0
CN1C[C@@H]1[C@H](N)C=N,0
CN1C/C1=C\C(N)N,47 ± 2
CN1C[C@@H]1[C@@H]1N[C@H]1N,48 ± 2
C[NH+]1CC1[C-]1NC1N,321 ± 2